Calculated reaction path (electronic energies, gas phase; ±0.7 kcal/mol)

C[C@@]1(F)C[C@@H](O)NCS1 → CC(F)(CC=O)SCN

Reactant (Å):
C 0.405 1.688 -1.104
C -0.576 0.539 -1.075
F -1.262 0.563 -2.289
C 0.049 -0.841 -0.967
C 0.610 -1.235 0.399
O 1.783 -0.480 0.610
N -0.284 -1.056 1.528
C -0.862 0.263 1.615
S -1.882 0.753 0.183
H 1.110 1.532 -1.920
H 0.966 1.741 -0.176
H -0.137 2.617 -1.264
H -0.727 -1.558 -1.234
H 0.852 -0.917 -1.701
H 0.847 -2.301 0.363
H 2.105 -0.712 1.486
H -1.013 -1.757 1.502
H -1.523 0.319 2.476
H -0.063 0.989 1.745

Transition state (Å), 44.1 kcal/mol above it:
C 0.450 1.658 -1.094
C -0.551 0.530 -1.118
F -1.265 0.617 -2.309
C 0.060 -0.853 -1.059
C 0.694 -1.273 0.263
O 1.832 -0.659 0.664
N -0.124 -0.943 1.540
C -0.777 0.373 1.559
S -1.859 0.672 0.159
H 1.064 1.581 -1.991
H 1.114 1.556 -0.239
H -0.058 2.619 -1.085
H -0.725 -1.562 -1.326
H 0.853 -0.919 -1.807
H 0.741 -2.375 0.269
H 1.026 -0.776 1.812
H -0.718 -1.685 1.897
H -1.373 0.466 2.462
H 0.014 1.119 1.582

Product (Å), at 12.6 kcal/mol:
C 0.454 1.680 -1.262
C -0.489 0.513 -1.104
F -1.335 0.521 -2.216
C 0.168 -0.858 -1.119
C 1.287 -1.135 -0.146
O 2.020 -0.307 0.341
N -0.533 -1.116 1.851
C -0.690 0.327 1.719
S -1.672 0.757 0.271
H 1.105 1.512 -2.120
H 1.076 1.791 -0.379
H -0.130 2.583 -1.421
H -0.595 -1.624 -1.000
H 0.604 -0.988 -2.117
H 1.453 -2.208 0.043
H 0.040 -1.331 2.659
H -1.437 -1.550 1.983
H -1.224 0.800 2.547
H 0.296 0.782 1.647

Bond lengths, start to saddle to product (Å; atoms in order): C5–N7 1.45, 1.55, 2.70; O6–H16 0.96, 1.41, 3.22; N7–H16 2.41, 1.19, 1.01


CN[C@H](C)OC(=C=O)[C@H](C)N → CC(N)C1=C([O-])[NH+](C)C(C)O1 (ring closure (ring of 5))

Reactant (Å):
C -0.419 -0.201 -2.975
N 0.102 -0.912 -1.819
C 0.958 -0.120 -0.967
C 2.402 -0.041 -1.407
O 0.975 -0.710 0.329
C -0.239 -0.625 0.986
C -1.274 -1.345 0.579
O -2.222 -1.973 0.316
C -0.341 0.333 2.135
C -1.595 0.096 2.968
N -0.216 1.701 1.618
H -1.062 -0.868 -3.546
H -1.028 0.634 -2.630
H 0.352 0.193 -3.647
H 0.592 -1.751 -2.105
H 0.515 0.877 -0.893
H 2.836 -1.040 -1.416
H 2.466 0.380 -2.410
H 2.975 0.584 -0.726
H 0.540 0.161 2.758
H -2.493 0.235 2.364
H -1.632 0.808 3.791
H -1.615 -0.913 3.382
H -0.088 2.350 2.385
H -1.079 1.961 1.154

Transition state (Å), 3.5 kcal/mol above it:
C -0.512 -0.557 -2.807
N 0.193 -1.102 -1.659
C 1.054 -0.174 -0.966
C 2.511 -0.145 -1.425
O 1.071 -0.532 0.414
C -0.184 -0.463 0.989
C -1.206 -1.176 0.531
O -2.186 -1.762 0.280
C -0.373 0.542 2.086
C -1.646 0.288 2.887
N -0.292 1.887 1.506
H -1.150 -1.327 -3.232
H -1.152 0.258 -2.471
H 0.146 -0.175 -3.595
H 0.704 -1.939 -1.907
H 0.591 0.813 -1.049
H 2.689 -0.872 -2.216
H 2.787 0.837 -1.801
H 3.158 -0.384 -0.584
H 0.490 0.441 2.749
H -2.527 0.364 2.247
H -1.741 1.032 3.676
H -1.640 -0.702 3.342
H -0.230 2.581 2.241
H -1.144 2.079 0.991

Product (Å), at -2.6 kcal/mol:
C -0.539 -1.056 -2.546
N 0.194 -0.991 -1.285
C 1.138 0.130 -1.086
C 2.502 -0.099 -1.677
O 1.219 0.259 0.294
C -0.088 0.047 0.790
C -0.872 -0.723 0.002
O -1.967 -1.252 -0.115
C -0.392 0.674 2.102
C -1.637 0.058 2.734
N -0.471 2.133 1.936
H -1.413 -1.684 -2.379
H -0.875 -0.053 -2.796
H 0.084 -1.453 -3.344
H 0.652 -1.878 -1.085
H 0.632 1.001 -1.520
H 2.445 -0.191 -2.760
H 3.141 0.746 -1.433
H 2.948 -0.999 -1.258
H 0.464 0.492 2.759
H -2.504 0.204 2.091
H -1.830 0.533 3.697
H -1.516 -1.013 2.887
H -0.615 2.571 2.838
H -1.288 2.352 1.376

Changing bonds at start, saddle and product (Å; atoms numbered as listed): N2–C7 2.80, 2.60, 1.69